Computed reactant, transition state and product (electronic energies, gas phase; ±0.6 kcal/mol)

CC(Cl)N1OS1 → CC(Cl)N=S=O (ring opening)

Start (Å)
C 0.81 0.47 0.40
C -0.65 0.11 0.33
Cl -1.65 1.52 -0.10
N -1.07 -0.95 -0.63
O 0.05 -1.85 -0.88
S -0.32 -0.83 -2.18
H 1.17 0.84 -0.55
H 1.39 -0.40 0.69
H 0.93 1.25 1.15
H -1.02 -0.24 1.29

Saddle point (Å), 16 kcal/mol above the start
C 0.73 0.38 0.60
C -0.73 0.14 0.30
Cl -1.48 1.61 -0.41
N -0.96 -0.98 -0.60
O 0.55 -1.75 -1.42
S -0.45 -0.73 -2.18
H 1.26 0.62 -0.32
H 1.16 -0.51 1.04
H 0.82 1.21 1.30
H -1.30 -0.07 1.20

Product (Å), -62 kcal/mol from the start
C 0.64 0.65 0.96
C -0.57 0.11 0.23
Cl -1.33 1.47 -0.71
N -0.21 -1.03 -0.55
O 0.06 -2.32 -2.65
S -0.41 -1.08 -2.06
H 1.38 1.00 0.24
H 1.07 -0.15 1.55
H 0.35 1.47 1.60
H -1.35 -0.20 0.92

Bond lengths, start to saddle to product (Å; atoms in order): N4–O5 1.46, 1.88, 2.48


C=C=C(NC)OCCC → C=CC.C=CC(=O)NC (loss of propene)

Start (Å)
C 0.98 -0.12 -2.51
C 0.11 -0.24 -1.54
C -0.73 -0.36 -0.54
N -1.25 -1.56 -0.05
C -0.90 -2.76 -0.79
O -1.18 0.75 0.14
C -0.73 0.83 1.50
C 0.77 1.06 1.60
C 1.22 2.32 0.89
H 0.67 0.12 -3.52
H 2.04 -0.25 -2.34
H -2.24 -1.47 0.10
H -1.40 -3.61 -0.33
H -1.17 -2.70 -1.85
H 0.18 -2.91 -0.72
H -1.02 -0.07 2.03
H -1.27 1.68 1.91
H 1.28 0.19 1.18
H 1.03 1.09 2.66
H 2.30 2.46 0.98
H 0.73 3.20 1.31
H 0.97 2.28 -0.17

Saddle point (Å), 36 kcal/mol above the start
C 1.21 -0.19 -2.01
C 0.41 -0.27 -0.97
C -0.90 -0.50 -0.55
N -1.32 -1.75 -0.14
C -0.76 -2.94 -0.74
O -1.58 0.51 -0.16
C -0.85 1.21 1.45
C 0.56 1.19 1.34
C 1.26 2.47 0.94
H 0.86 -0.37 -3.02
H 2.26 0.07 -1.90
H -2.30 -1.76 0.09
H -1.17 -3.81 -0.24
H -0.98 -3.02 -1.81
H 0.32 -2.95 -0.62
H -1.34 0.50 2.10
H -1.39 2.13 1.27
H 0.73 0.41 0.33
H 1.06 0.60 2.10
H 2.29 2.28 0.64
H 1.27 3.20 1.75
H 0.76 2.92 0.08

Product (Å), -25 kcal/mol from the start
C 1.31 -0.54 -2.26
C 0.69 0.01 -1.22
C -0.79 0.07 -1.07
N -1.53 -1.05 -1.29
C -1.07 -2.42 -1.42
O -1.33 1.13 -0.77
C -0.30 0.31 2.48
C 0.73 1.17 2.56
C 0.87 2.39 1.70
H 0.76 -1.05 -3.04
H 2.38 -0.47 -2.38
H -2.52 -0.89 -1.19
H -1.73 -3.07 -0.86
H -1.06 -2.75 -2.46
H -0.07 -2.51 -1.02
H -0.36 -0.54 3.13
H -1.09 0.47 1.76
H 1.23 0.56 -0.47
H 1.50 0.99 3.29
H 1.83 2.39 1.19
H 0.85 3.29 2.31
H 0.08 2.44 0.96

Changing bonds at start, saddle and product (Å; atoms numbered as listed): O6–C7 1.44, 1.90, 3.50; C8–H18 1.09, 1.28, 3.13; C2–H18 2.99, 1.50, 1.08